Ring opening, calculated (gas phase, no zero-point energy; closed-shell steps only)

barrier, reaction energy in kcal/mol
- C1=NCN2CC=12 → C=[N+]1C[C-]1C#N: 7 ± 2, -51 ± 2
- FC1=CC2=C(Br)CC12 → C=C(Br)C1=CC(F)=C1: 28 ± 1, -7 ± 1
- FC1N=C2CSC=C=C2O1 → [O-]C1=C=CSCC1=[N+]=CF: 37 ± 2, 32 ± 2
- F/C=C1/N=CC1F → FC=C=N/C=C/F: 37 ± 1, 6 ± 1
- CCC[C@H]1N[C@@H]1C → C[CH-]/[NH+]=C/CCC: 48 ± 1, 23 ± 1
- CCCC1SCCS1 → CCC/C=[S+]/CC[S-]: 70 ± 2, 64 ± 2